Calculated barriers (gas phase, no zero-point energy; relative to separate molecules; machine-learned potential)

reaction, barrier (kcal/mol)
CC1=C(O)C1F>>CC1=CC1=O.F  32.0 ± 0.4
CC1=C(O)C1F>>CC1(F)C=C1O  43.3 ± 1.2
CC1=C(O)C1F>>C=C1C=C1O.F  47.0 ± 0.4
CC1=C(O)C1F>>CC(=C=O)CF  64.5 ± 0.5
CC1=C(O)C1F>>C=C1C(=O)C1F.[H][H]  69.7 ± 0.5
CC1=C(O)C1F>>C[C@H]1C(=O)[C@@H]1F  70.9 ± 0.4
C=C(Br)N(C)C.CN(S)C(O)=S>>CN(S)C(=O)SC(C)(Br)N(C)C  5.7 ± 0.8
C=C(Br)N(C)C.CN(S)C(O)=S>>CN(S)C(=O)SCC(Br)N(C)C  25.8 ± 0.8